Calculated reactions and barriers (gas phase, electronic energies; relative to separate molecules; machine-learned potential, ±0.9 kcal/mol)

reactant: C=NC(Cl)[CH:4]=[CH2:3].N=c1s[nH:2]c[cH:1]1
product: C=N[C@@H](Cl)[C@H:4]([C@@H:1]1C=[N:2]SC1=N)[CH3:3]
bonds: broken N2–H5; formed C1–C4, H5–C3
barrier: 34.5 kcal/mol
reaction energy: -29.3 kcal/mol

reactant: C=NC(Cl)[CH:4]=[CH2:3].N=c1s[nH:2]c[cH:1]1
product: C=N[C@H](Cl)[CH2:4][CH2:3][C@H:1]1C=[N:2]SC1=N
bonds: broken N2–H5; formed C1–C3, H5–C4
barrier: 34.6 kcal/mol
reaction energy: -27.4 kcal/mol

reactant: C=NC(Cl)[CH:4]=[CH2:3].N=c1s[nH:2]c[cH:1]1
product: C=N[C@H](Cl)[CH2:4][CH2:3][C@@H:1]1C=[N:2]SC1=N
bonds: broken N2–H5; formed C1–C3, H5–C4
barrier: 36.7 kcal/mol
reaction energy: -29.9 kcal/mol

reactant: C=C[CH:3](Cl)N=[CH2:4].N=c1s[nH][cH:2][cH:1]1
product: C=C/[C:3](Cl)=N\[CH2:4][CH:2]1NSC(=N)[CH2:1]1
bonds: broken C3–H5; formed C1–H5, C2–C4
barrier: 38.6 kcal/mol
reaction energy: -24.8 kcal/mol

reactant: C=NC(Cl)[CH:3]=[CH2:2].c1cc(=[NH:1])s[nH]1
product: C=N[C@@H](Cl)[C@@H:3](/[N:1]=c1\cc[nH]s1)[CH3:2]
bonds: broken N1–H4; formed N1–C3, H4–C2
barrier: 56.7 kcal/mol
reaction energy: -18.5 kcal/mol

reactant: C=CC(Cl)[N:3]=[CH2:4].c1c(=[NH:1])s[nH][cH:2]1
product: C=C[C@H](Cl)[N:3]1[C@@H:2]2C=C(SN2)[NH:1][CH2:4]1
bonds: formed N1–C4, C2–N3
barrier: 57.2 kcal/mol
reaction energy: 37.6 kcal/mol